Computed reactions, easiest found (gas phase, electronic energies; reactants and products apart; closed-shell steps only; from a machine-learned potential)

**C=CC(CC)(CCC)C(C)=S**
  C/C=C(\CC)C(C)=S.C=CC   barrier 54 ± 1 kcal/mol   reaction energy 18 ± 1 kcal/mol
  C/C=C(/CCC)C(C)=S.C=C   barrier 61 ± 1 kcal/mol   reaction energy 22 ± 1 kcal/mol
  CCCC1(CC)CCCC1=S   barrier 68 ± 2 kcal/mol   reaction energy -21 ± 1 kcal/mol
**C=C(N)C1=NC1.CCC#COBr**
  CC=C=C(OBr)C(C)(N)C1=NC1   barrier 33 ± 1 kcal/mol   reaction energy -29 ± 1 kcal/mol
**C=C1C=C(C)OCC1[SiH3]**
  C=CC(=C)/C=C(/C)O[SiH3]   barrier 51 ± 1 kcal/mol   reaction energy -6 ± 1 kcal/mol
  CC1=C[C@@]2(C)[SiH2][C@H]2CO1   barrier 52 ± 1 kcal/mol   reaction energy 14 ± 1 kcal/mol
  C=C([SiH3])C(=C)CC(C)=O   barrier 74 ± 1 kcal/mol   reaction energy 8 ± 1 kcal/mol
  C=C1C=C(C)C([SiH3])CO1   barrier 83 ± 1 kcal/mol   reaction energy 3 ± 1 kcal/mol
**C/C(OCO)=C(\O)CS**
  C=O.CC(=O)C(O)CS   barrier 36 ± 1 kcal/mol   reaction energy 5 ± 1 kcal/mol
  C/C(O)=C(\O)CS.C=O   barrier 48 ± 1 kcal/mol   reaction energy 16 ± 1 kcal/mol
  C[C@@H](OCO)[C@]1(O)CS1   barrier 55 ± 1 kcal/mol   reaction energy -1 ± 1 kcal/mol
**C=C(CC)C(C)CC**
  C/C=C(\C)CC.C=C   barrier 60 ± 1 kcal/mol   reaction energy 25 ± 1 kcal/mol
  CC[C@@H](C)[C@H]1C[C@@H]1C   barrier 81 ± 2 kcal/mol   reaction energy 6 ± 1 kcal/mol
  CC[C@@H]1CCC[C@H]1C   barrier 106 ± 1 kcal/mol   reaction energy -15 ± 1 kcal/mol
  CC[C@@H]1CCC[C@@H]1C   barrier 107 ± 1 kcal/mol   reaction energy -13 ± 1 kcal/mol
**C[C@@H]1C[C@@H](Br)[C@@](C)(Cl)C1**
  CC1=C[C@H](C)C[C@H]1Br.Cl   barrier 51 ± 1 kcal/mol   reaction energy 15 ± 1 kcal/mol
  Br.C[C@@H]1C=C[C@@](C)(Cl)C1   barrier 57 ± 1 kcal/mol   reaction energy 19 ± 1 kcal/mol
  C=C1C[C@H](C)C[C@H]1Br.Cl   barrier 62 ± 1 kcal/mol   reaction energy 20 ± 1 kcal/mol
**C=C(N)NCF.OC=C1CCC1**
  C/C(N)=N/CF.OC=C1CCC1   barrier 15 ± 1 kcal/mol   reaction energy -9 ± 1 kcal/mol
  N=C(CC(O)C1CCC1)NCF   barrier 34 ± 1 kcal/mol   reaction energy -35 ± 1 kcal/mol
  [NH3+][C-](CC1CC(=CO)C1)NCF   barrier 84 ± 1 kcal/mol   reaction energy 35 ± 1 kcal/mol
**COC1=CCCCP1**
  COC1=PCCCC1   barrier 62 ± 1 kcal/mol   reaction energy -5 ± 1 kcal/mol
  C[OH+]C1=CCCC[P-]1   barrier 66 ± 1 kcal/mol   reaction energy 62 ± 1 kcal/mol
  CC1CCCPC1=O   barrier 74 ± 2 kcal/mol   reaction energy -21 ± 1 kcal/mol
  C=P/C(=C\CC)OC   barrier 93 ± 2 kcal/mol   reaction energy 19 ± 1 kcal/mol